Computed reactions and barriers (gas phase, no zero-point energy; products apart; from a machine-learned potential, ±0.5 kcal/mol)

reactant: C/C(NC#[CH:1])=[CH:2]\O
product: CC1=[NH+][C-]=[CH:1][CH:2]1O
bonds: formed C1-C2
barrier: 39.9 kcal/mol
reaction energy: 13.0 kcal/mol

reactant: C#C[NH:1]/C(C)=[CH:2]/O
product: C#C/[N:1]=C(\C)[CH2:2]O
bonds: broken N1-H3; formed C2-H3
barrier: 60.2 kcal/mol
reaction energy: -8.5 kcal/mol

reactant: C/C([NH:3][C:2]#[CH:1])=[CH:4]\O
product: CC1=[N:3][CH:2]=[CH:1][CH:4]1O
bonds: broken N3-H5; formed C1-C4, C2-H5
barrier: 68.1 kcal/mol
reaction energy: -39.2 kcal/mol

reactant: C/[C:3]([NH:2]C#[CH:1])=[CH:4]\O
product: C(=[CH2:1])=[NH:2].C[C:3]#[C:4]O
bonds: broken N2-C3, C4-H5; formed C1-H5
barrier: 69.9 kcal/mol
reaction energy: 26.0 kcal/mol